Computed reactant, transition state and product (electronic energies, gas phase; ±3 kJ/mol)

C=C1N=C(O)CC(Cl)(Cl)O1 → C=C1NC(=O)CC(Cl)(Cl)O1 ([1,3] hydrogen shift)

15
reactant, positions in Å
C -1.428 0.639 2.075
C -0.804 0.248 0.966
N -0.845 0.971 -0.219
C -0.178 0.547 -1.213
O -0.197 1.203 -2.380
C 0.673 -0.682 -1.234
C 0.993 -1.043 0.203
Cl 1.591 -2.697 0.311
Cl 2.259 0.073 0.827
O -0.134 -0.976 0.994
H -1.355 0.053 2.975
H -2.014 1.542 2.052
H -0.781 1.962 -2.262
H 1.579 -0.517 -1.809
H 0.113 -1.503 -1.683

15
transition state, 156 kJ/mol above the reactant
C -1.441 0.740 1.969
C -0.810 0.299 0.886
N -0.781 0.925 -0.349
C -0.085 0.486 -1.367
O -0.256 1.282 -2.347
C 0.739 -0.746 -1.309
C 0.995 -1.039 0.167
Cl 1.559 -2.694 0.371
Cl 2.251 0.087 0.778
O -0.158 -0.929 0.929
H -1.394 0.177 2.885
H -2.009 1.653 1.915
H -0.984 1.784 -1.330
H 1.670 -0.631 -1.854
H 0.173 -1.574 -1.738

15
product, -31 kJ/mol relative to the reactant
C -1.440 0.754 1.893
C -0.801 0.290 0.824
N -0.766 0.920 -0.419
C -0.023 0.540 -1.503
O 0.003 1.185 -2.527
C 0.727 -0.760 -1.330
C 1.003 -1.029 0.133
Cl 1.588 -2.671 0.373
Cl 2.232 0.126 0.739
O -0.163 -0.924 0.886
H -1.402 0.200 2.814
H -2.007 1.668 1.836
H -1.233 1.808 -0.502
H 1.646 -0.717 -1.904
H 0.104 -1.570 -1.710

Bond lengths, start to saddle to product (Å; atoms in order): O5–H13 0.97, 1.35, 2.45; N3–H13 2.27, 1.32, 1.01


C[C@]1(Cl)[C@H](F)CCN1O → CC1=[N+]([O-])CCC1F.Cl (loss of hydrogen chloride)

18
reactant, positions in Å
C 0.490 -0.007 2.053
C 0.100 -0.244 0.621
Cl -0.714 -1.939 0.533
C 1.218 -0.297 -0.417
F 2.172 0.656 -0.094
C 0.538 0.076 -1.740
C -0.879 0.513 -1.358
N -0.765 0.735 0.079
O -2.002 0.824 0.725
H 1.006 0.948 2.114
H -0.400 0.024 2.674
H 1.146 -0.799 2.401
H 1.717 -1.261 -0.422
H 1.108 0.885 -2.190
H 0.524 -0.763 -2.429
H -1.206 1.429 -1.840
H -1.607 -0.278 -1.562
H -2.378 -0.071 0.676

18
transition state, 30 kJ/mol above the reactant
C 0.491 0.102 2.049
C 0.201 0.072 0.602
Cl -1.075 -2.150 0.690
C 1.226 -0.235 -0.453
F 2.386 0.475 -0.193
C 0.580 0.218 -1.766
C -0.885 0.457 -1.416
N -0.837 0.617 0.037
O -2.023 0.635 0.705
H 1.201 0.912 2.227
H -0.412 0.262 2.626
H 0.950 -0.838 2.338
H 1.460 -1.296 -0.416
H 1.068 1.140 -2.077
H 0.691 -0.523 -2.551
H -1.326 1.343 -1.863
H -1.510 -0.417 -1.608
H -2.116 -0.348 0.897

18
product, 10 kJ/mol relative to the reactant
C 0.538 0.099 1.998
C 0.315 0.176 0.540
Cl -2.040 -2.272 1.371
C 1.340 -0.052 -0.519
F 2.475 0.707 -0.274
C 0.655 0.382 -1.815
C -0.830 0.396 -1.473
N -0.845 0.412 0.002
O -1.970 0.551 0.609
H 1.416 0.684 2.265
H -0.338 0.468 2.524
H 0.710 -0.936 2.295
H 1.666 -1.094 -0.528
H 1.010 1.384 -2.050
H 0.886 -0.272 -2.650
H -1.379 1.268 -1.817
H -1.359 -0.502 -1.780
H -2.184 -0.971 1.127

Changing bonds at start, saddle and product (Å; atoms numbered as listed): C2–Cl3 1.88, 2.56, 3.50; O9–H18 0.97, 1.01, 1.62; Cl3–H18 2.51, 2.09, 1.33


CNCC([SiH2]O)C(=O)F → C=NC.O[SiH2]/C=C(/O)F

19
reactant, positions in Å
C -1.286 2.167 0.689
N -0.158 1.985 -0.213
C -0.095 0.683 -0.841
C -0.014 -0.542 0.109
Si 0.014 -2.137 -0.908
O 0.661 -3.386 -0.073
C 1.186 -0.459 0.979
O 1.278 -0.375 2.154
F 2.328 -0.505 0.221
H -1.282 1.507 1.562
H -2.207 1.993 0.133
H -1.298 3.195 1.040
H 0.711 2.194 0.260
H 0.764 0.670 -1.511
H -0.990 0.567 -1.458
H -0.877 -0.561 0.773
H 0.761 -1.858 -2.149
H -1.376 -2.509 -1.207
H 1.607 -3.398 0.073

19
transition state, 160 kJ/mol above the reactant
C -1.531 2.271 0.932
N -0.326 1.961 0.186
C -0.351 1.441 -0.981
C 0.248 -1.088 0.230
Si 0.261 -2.496 -0.928
O 0.752 -3.935 -0.290
C 1.361 -0.354 0.560
O 1.491 0.674 1.265
F 2.523 -0.759 -0.048
H -1.606 1.571 1.762
H -2.406 2.180 0.293
H -1.461 3.280 1.326
H 0.569 1.673 0.757
H 0.581 1.165 -1.447
H -1.285 1.336 -1.520
H -0.636 -0.854 0.811
H 1.097 -2.164 -2.103
H -1.119 -2.759 -1.382
H 1.566 -3.912 0.214

19
product, 105 kJ/mol relative to the reactant
C -1.831 2.330 1.366
N -0.932 1.863 0.327
C -1.267 2.039 -0.883
C 0.591 -1.245 -0.338
Si 0.920 -2.905 -1.051
O 1.302 -4.050 0.068
C 1.574 -0.450 0.104
O 1.547 0.762 0.611
F 2.841 -0.876 0.070
H -2.107 1.487 1.996
H -2.733 2.791 0.959
H -1.303 3.049 1.990
H 0.622 1.124 0.573
H -0.606 1.690 -1.666
H -2.201 2.526 -1.167
H -0.412 -0.853 -0.238
H 2.001 -2.803 -2.051
H -0.309 -3.400 -1.690
H 2.028 -3.847 0.657

Changing bonds at start, saddle and product (Å; atoms numbered as listed): N2–H13 1.01, 1.10, 1.74; C3–C4 1.55, 2.87, 3.81; O8–H13 3.24, 1.45, 0.99